Computed reactions, easiest found (gas phase, electronic energies; products apart; machine-learned potential, ±3 kJ/mol)

Start: C=C1NC(CCC)=C1BN
* C=C=C(BN)C(=N)CCC, barrier 128 kJ/mol   energy change -24 kJ/mol  (ring opening)
* CCCC1=C(BN)C(C)=N1, barrier 290 kJ/mol   energy change 80 kJ/mol  ([1,3] hydrogen shift)
Start: C=CN(/C=N/N)N(C)C
* C/C=N/C=N/N.C=NC, barrier 173 kJ/mol   energy change -29 kJ/mol
* C/C=N\C=N\N.C=NC, barrier 210 kJ/mol   energy change -18 kJ/mol
* C=CN(/[C-]=N/[NH3+])N(C)C, barrier 222 kJ/mol   energy change 195 kJ/mol  ([1,3] hydrogen shift)
* C=[C-]N(/C=N/N)[NH+](C)C, barrier 261 kJ/mol   energy change 259 kJ/mol  ([1,3] hydrogen shift)
Start: C#CC(=O)C(N)=S
* C#CC(=O)C(=N)S, barrier 183 kJ/mol   energy change 49 kJ/mol  ([1,3] hydrogen shift)
* C=C1NC(=S)C1=O, barrier 329 kJ/mol   energy change -24 kJ/mol